Computed reactions, easiest found (electronic energies, gas phase; reactants and products apart; machine-learned potential)

# NC[SiH3].c1ccoc1
  NC[SiH2]C1C=CCO1   barrier 152 ± 2 kJ/mol, ΔE -27 ± 2 kJ/mol
  [SiH3]CNC1CC=CO1   barrier 241 ± 2 kJ/mol, ΔE -31 ± 2 kJ/mol
  [SiH3]CNC1C=COC1   barrier 267 ± 2 kJ/mol, ΔE -5 ± 2 kJ/mol
# C=C([SiH3])CS.CC(Cl)B(N)O
  C=C(CS)[SiH2]OB(N)C(C)Cl.[H][H]   barrier 172 ± 3 kJ/mol, ΔE -79 ± 3 kJ/mol
  C=C([SiH3])CSB(N)O.CCCl   barrier 231 ± 3 kJ/mol, ΔE -53 ± 3 kJ/mol
  C[C@H](Cl)B(N)OC[C@@H]([SiH3])CS   barrier 238 ± 3 kJ/mol, ΔE -41 ± 3 kJ/mol
  C[C@H](Cl)B(N)OC[C@H]([SiH3])CS   barrier 241 ± 3 kJ/mol, ΔE -41 ± 3 kJ/mol
  C[C@H](Cl)B(O)NC[C@H]([SiH3])CS   barrier 264 ± 3 kJ/mol, ΔE -64 ± 3 kJ/mol
  C[C@H](Cl)B(O)N[C@@](C)([SiH3])CS   barrier 282 ± 3 kJ/mol, ΔE -52 ± 3 kJ/mol
# C=CC=O.C=[O+][O-]
  C=CC1OCOO1   barrier -24 ± 1 kJ/mol, ΔE -212 ± 1 kJ/mol
  O=CC1CCOO1   barrier -10 ± 1 kJ/mol, ΔE -264 ± 1 kJ/mol
  O=CC1COOC1   barrier -10 ± 1 kJ/mol, ΔE -256 ± 1 kJ/mol
  C1=COCOOC1   barrier 27 ± 1 kJ/mol, ΔE -214 ± 1 kJ/mol
# O[C@]1(Br)CC[C@@H]1Cl
  Br.O=C1CCC1Cl   barrier 144 ± 2 kJ/mol, ΔE 53 ± 2 kJ/mol
  Br.OC1=C(Cl)CC1   barrier 178 ± 2 kJ/mol, ΔE 97 ± 2 kJ/mol
  Br.OC1=CCC1Cl   barrier 179 ± 2 kJ/mol, ΔE 103 ± 2 kJ/mol
  O[C@]1(CBr)C[C@@H]1Cl   barrier 260 ± 2 kJ/mol, ΔE 43 ± 2 kJ/mol
  O[C@]1(Br)C[C@@H]1CCl   barrier 278 ± 2 kJ/mol, ΔE 39 ± 2 kJ/mol
  Cl.OC1(Br)C=CC1   barrier 290 ± 2 kJ/mol, ΔE 108 ± 2 kJ/mol
  O=C(Br)CCCCl   barrier 325 ± 2 kJ/mol, ΔE -76 ± 2 kJ/mol
  CCC(Cl)C(=O)Br   barrier 329 ± 2 kJ/mol, ΔE -62 ± 2 kJ/mol
  ClC1CC=C1Br.O   barrier 349 ± 2 kJ/mol, ΔE 95 ± 2 kJ/mol